[3,3] sigmatropic shift, calculated barrier and reaction energy (gas phase, no zero-point energy)

(barrier, reaction energy; kcal/mol)
C=CC(S)S/C=C\CC → CCC(C=S)C/C=C/S: 23.8 ± 0.6, -3.3 ± 0.6
C=CC(CC(C)=O)S/C=C\C1CC1 → CC(=O)C/C=C\CC(C=S)C1CC1: 25.4 ± 0.9, -1.9 ± 0.9
C=CC(S/C=C/C1CC1)C(=O)O → O=C(O)/C=C\CC(C=S)C1CC1: 26.8 ± 0.8, -3.9 ± 0.8
C=CCC(C=C)S/C=C/[SiH3] → C=CC/C=C\CC([SiH3])C=S: 27.3 ± 0.7, -0.6 ± 0.7
C#CCC(C=C)S/C=C\Br → C#CC/C=C/CC(Br)C=S: 27.8 ± 0.7, -3.4 ± 0.7
C=CCS/C=C\Br → C=CCC(Br)C=S: 28.1 ± 0.5, -2.3 ± 0.5
C=CC(S/C=C\C(F)F)C(=O)OC → COC(=O)/C=C/CC(C=S)C(F)F: 29.2 ± 0.9, -5.5 ± 0.9
C=CC(O)S/C=C/CO → O/C=C/CC(C=S)CO: 29.4 ± 0.6, -3.2 ± 0.6
C=CC(S/C=C\CN)P(C)C → CP(C)/C=C\CC(C=S)CN: 30.2 ± 0.8, -2.1 ± 0.8
C=CC(S)S/C=C\CCO → OCCC(C=S)C/C=C/S: 31.3 ± 0.7, -3.6 ± 0.7
C=CCS/C=C/C(N)=O → C=CCC(C=S)C(N)=O: 31.8 ± 0.6, 1.1 ± 0.6
C=CCS/C=C/C(=O)O → C=CCC(C=S)C(=O)O: 32.6 ± 0.6, 4.0 ± 0.6
C=CC(Cl)S/C=C\P(C)C → CP(C)C(C=S)C/C=C/Cl: 33.0 ± 0.7, -4.4 ± 0.7
C=CCS/C=C\c1ccc(F)cc1 → C=CCC(C=S)c1ccc(F)cc1: 33.9 ± 0.9, 2.2 ± 0.9
C=CC(S/C=C/OC(F)(F)F)c1ccc(C(F)(F)F)cc1 → C=C/C=C1\C=CC(C(F)(F)F)=C[C@H]1[C@H](C=S)OC(F)(F)F: 44.6 ± 1.5, 22.8 ± 1.5